Calculated start, saddle point and product (electronic energies, gas phase; from a machine-learned potential, ±2 kJ/mol)

CSC#CN=O → C=[S+][C-]=C=NO ([1,6] hydrogen shift)

9
reactant, positions in Å
C -0.553 0.515 -1.687
S -0.216 1.605 -0.281
C 0.194 0.498 0.883
C 0.495 -0.330 1.729
N 0.881 -1.045 2.815
O 0.921 -2.267 2.683
H 0.341 -0.043 -1.944
H -0.835 1.167 -2.510
H -1.372 -0.154 -1.447

9
transition state, 226 kJ/mol above the reactant
C -0.353 0.161 -1.133
S -0.121 1.740 -0.497
C 0.054 1.326 1.108
C 0.133 0.212 1.678
N 0.270 -1.080 1.768
O 0.819 -1.453 0.588
H 0.447 -0.760 -0.257
H -0.093 0.074 -2.181
H -1.299 -0.277 -0.832

9
product, 100 kJ/mol relative to the reactant
C -0.735 1.113 -2.062
S -0.557 1.700 -0.538
C 0.038 0.599 0.469
C 0.316 -0.133 1.453
N 0.624 -0.799 2.476
O 0.915 -2.157 2.254
H 0.823 -2.318 1.304
H -1.065 1.842 -2.783
H -0.504 0.097 -2.330

Changing bonds at start, saddle and product (Å; atoms numbered as listed): C1–H7 1.08, 1.50, 5.05; O6–H7 5.17, 1.15, 0.97